Isomers, calculated energies in kcal/mol (electronic energies, gas phase; best shapes found; from a machine-learned potential, ±0.6 kcal/mol)

C/C(=N\O)C1(C)CCC1 < C/C(=[NH+]\[O-])C1(C)CCC1 < CC(N=O)C1(C)CCC1
0.0, 10.8, 18.3

CNC(O)OCC=N < CC(NO)OCC=N < CC(NO)O/C=C/N
0.0, 33.1, 36.6